Calculated relative energies of isomers, kcal/mol (gas phase, no zero-point energy; best shapes found; from a machine-learned potential)

isomer,energy
CN/C=C/C(=O)CO,0.0
CNC/C=C\OC=O,9.0 ± 0.6
C/N=C/C=C/C(O)O,10.0 ± 0.6
CN/C=C/C(O)C=O,10.6 ± 0.6
CNC(O)/C=C\C=O,13.0 ± 0.6
CN/C=C/[C@@H]1O[C@@H]1O,25.5 ± 0.6

isomer,energy
C/N=C(\O)C(F)P(O)O,0.0
CN(/C(O)=C/F)P(O)O,4.9 ± 0.6
CN/C(O)=C(/F)P(O)O,12.0 ± 0.6
C/N=C(\O)C(F)P([O-])[OH2+],25.9 ± 0.6

isomer,energy
O=C/C=C1/CCC1=O,0.0
CCC(=C=O)C=C=O,3.7 ± 0.3
C=C(O)C(=C)C=C=O,5.0 ± 0.3
O=C=CC1=C(O)CC1,11.6 ± 0.3
OC1=CC2=C(CC2)O1,19.9 ± 0.3
O=C/C=C1\[C@@H]2C[C@]12O,38.2 ± 0.3
OC1=CCC12C=C2O,55.1 ± 0.3

isomer,energy
NC1=C[C@@H]2C[C@@]1(F)CS2,0.0
N[C@@H]1C=CC[C@@]1(F)C=S,16.7 ± 0.6
NC1=C=CCC1(F)CS,57.0 ± 0.6

isomer,energy
C=CC1=C=C(C)BO1,0.0
BOC(=C=C)C#CC,3.1 ± 2.1
BOC(=C=CC)C#C,5.8 ± 2.1
BOC1=C(C=C)C1=C,8.5 ± 2.1
BOC1=C(C)C1=C=C,24.3 ± 2.1
CC#CC1=[O+][BH-]2CC21,36.0 ± 2.1

isomer,energy
CS[C@@H]1CCN[C@@H](O)S1,0.0
CSC(C)SC/N=C/O,5.2 ± 0.6
C=N[C@@H](O)S[C@@H](C)SC,15.7 ± 0.6

isomer,energy
O=CC1=C([O-])C2CCCP=[N+]12,0.0
O=C=C1C(=O)C2CCCPN12,7.9 ± 0.8
O=C=C(C=O)[N+]1=CCCC[P-]1,19.8 ± 0.8
O=CC1=C([O-])C2CCC=[PH]=[N+]12,42.6 ± 2.2

isomer,energy
C=C(CC(C)(F)OC)OC,0.0
CO/C=C/CC(C)(F)OC,3.3 ± 0.7
CO/C=C(/C)C(C)(F)OC,5.0 ± 0.7
COC/C=C/C(C)(F)OC,8.1 ± 0.7
CO[C@@H]1C[C@H]1[C@@](C)(F)OC,12.7 ± 0.7

isomer,energy
CC(N)(C#CN)CCC=O,0.0
C[C@@]1(N)/C(=C\N)[C@@H]1/C=C\O,7.3 ± 0.7
CC(N)(C#CN)/C=C/CO,12.5 ± 0.7
C[C@@]1(N)C(=C=N)[C@H]1CCO,14.3 ± 0.7
CC1(/C=C/CO)N/C1=C/N,16.1 ± 0.7
C[C@@]1(C#CN)N[C@@H]1CCO,20.3 ± 0.7

isomer,energy
N[C@@H]1OSC[C@@H](O)N1S,0.0
NC(NS)OSCC=O,5.7 ± 0.6
N=COSCC(O)NS,9.0 ± 0.6